Loss of ethane, calculated barrier and reaction energy (gas phase, electronic energies; products apart; closed-shell steps only)

(barrier, reaction energy; kJ/mol)
C=CC[Si](O)(CC)C(C)C → C=CC[Si](=O)C(C)C.CC: 280 ± 3, +174 ± 3
CC[Si@H](O)[C@H](C)[C@@H](C)F → CC.C[C@@H](F)[C@@H](C)[SiH]=O: 283 ± 3, +184 ± 3
CCN(C)/N=C(\C=O)C(C)=O → C/N=N/C(=C=O)C(C)=O.CC: 321 ± 3, +74 ± 3
CCC(S)CC(C)(C)C → CC.CC(C)(C)CC=S: 327 ± 3, +82 ± 3
C[BH2-][O+](C)CS → BOCS.CC: 329 ± 2, -110 ± 2
CCC/C(C)=C(/C)CC → C=C(C)/C(C)=C\C.CC: 333 ± 9, +84 ± 2
CCC(=O)SCCO → CC.O=C1OCCS1: 347 ± 2, +9 ± 2
CCB(C)NC → C=BNC.CC: 349 ± 2, +208 ± 2
CCC(O)(C=O)OC → CC.COC(=O)C=O: 370 ± 2, +20 ± 1
C=C(C)COC(C)CC → C=COCC(=C)C.CC: 398 ± 9, +93 ± 2
CCC1(C)CC(C)=NN1 → CC.CC1=NN=C(C)C1: 416 ± 3, +63 ± 3
CCCNC(=N)/C(=N\S)SC → C=NC(=N)/C(=N\S)SC.CC: 424 ± 3, +126 ± 3